Calculated reactions, lowest barriers found (gas phase, no zero-point energy; products apart; machine-learned potential)

reactant: CCC(=C=C(C)OC)C=N
product: C#N.CCC#CC(C)OC
reaction energy: 17 ± 1 kcal/mol
barrier: 52 ± 1 kcal/mol

reactant: CCC(=C=C(C)OC)C=N
product: C=O.CC#CC(C=N)CC
reaction energy: 18 ± 1 kcal/mol
barrier: 55 ± 1 kcal/mol

reactant: CCC(=C=C(C)OC)C=N
product: C=C.COC(C)=C=C=CN
reaction energy: 40 ± 1 kcal/mol
barrier: 79 ± 1 kcal/mol

reactant: CCC(=C=C(C)OC)C=N
product: C=C=C=C(C=N)CC.CO
reaction energy: 28 ± 1 kcal/mol
barrier: 81 ± 1 kcal/mol

reactant: CCC(=C=C(C)OC)C=N
product: C=C(C#CCC)OC.C=N
reaction energy: 32 ± 1 kcal/mol
barrier: 84 ± 1 kcal/mol

reactant: CCC(=C=C(C)OC)C=N
product: C#N.CCC=C=C(C)OC
reaction energy: 15 ± 1 kcal/mol
barrier: 104 ± 2 kcal/mol